Lowest calculated barriers found (electronic energies, gas phase; reactants and products apart; closed-shell steps only)

From C#N.CC(N)=O

| product | reaction energy (kcal/mol) | barrier (kcal/mol) |
|---|---|---|
| CC(=N)OC=N | +6.7 ± 0.4 | 28.1 ± 0.4 |
| C=C(N)OC=N | +16.2 ± 0.4 | 44.1 ± 0.4 |
| CC(=O)/N=C\N | -11.6 ± 0.4 | 54.5 ± 0.4 |
| CC(=O)NC=N | -13.0 ± 0.4 | 63.8 ± 0.5 |
| C=NOC(=C)N | +52.7 ± 0.4 | 72.1 ± 0.5 |
| N=CCC(N)=O | -9.5 ± 0.4 | 93.3 ± 0.5 |

From C=CC/N=N\N.OCSC(F)S

| product | reaction energy (kcal/mol) | barrier (kcal/mol) |
|---|---|---|
| N/N=N\CCCSC(F)SCO | -18.4 ± 0.8 | 55.3 ± 1.0 |
| C[C@H](C/N=N\N)[C@@](F)(S)SCO | -25.8 ± 0.8 | 83.8 ± 0.8 |

From C#CCNC(C)=O.C1=CCC=C1

| product | reaction energy (kcal/mol) | barrier (kcal/mol) |
|---|---|---|
| CC(=O)NCC1=C[C@H]2C=C[C@@H]1C2 | -35.2 ± 0.8 | 20.2 ± 0.8 |
| C=C(CNC(C)=O)C1=CCC=C1 | -45.2 ± 0.8 | 71.4 ± 0.8 |

From CC(=O)NF.O=CO

| product | reaction energy (kcal/mol) | barrier (kcal/mol) |
|---|---|---|
| CC(O)(NF)OC=O | -1.7 ± 0.6 | 12.7 ± 0.6 |
| C/C(=N/F)OC(O)O | +3.6 ± 0.6 | 28.7 ± 0.6 |
| CC(=O)N(F)C(O)O | -2.1 ± 0.6 | 43.1 ± 0.6 |

From C/C(=C\C(C)(C)C=O)CN=O

| product | reaction energy (kcal/mol) | barrier (kcal/mol) |
|---|---|---|
| CC(/C=[NH+]\[O-])=C\C(C)(C)C=O | -9.4 ± 0.8 | 45.5 ± 0.8 |
| C[C@H]1C=NO[C@H]1C(C)(C)C=O | -26.0 ± 0.8 | 55.6 ± 0.8 |
| CC(/C=N/O)=C\C(C)(C)C=O | -18.3 ± 0.8 | 58.2 ± 0.8 |
| C=C(C=C(C)C)CN=O.C=O | +29.2 ± 0.8 | 69.1 ± 0.8 |

From C=C1SCCCC1(N)C=O

| product | reaction energy (kcal/mol) | barrier (kcal/mol) |
|---|---|---|
| C=C1SCCCC(=N)C1O | +3.7 ± 0.7 | 46.8 ± 0.7 |
| C=CCC(N)(C=O)C(C)=S | +18.2 ± 0.7 | 61.0 ± 0.7 |
| C=CSCCCC(=N)C=O | +16.4 ± 0.7 | 72.1 ± 2.2 |
| C[C@]12N[C@@]1(C=O)CCCS2 | +8.2 ± 0.7 | 73.1 ± 0.7 |
| C=C1SCCCC1=N.[C-]#[O+].[H][H] | +30.3 ± 0.7 | 74.4 ± 0.8 |